Computed reactions, easiest found (gas phase, electronic energies; products apart; machine-learned potential)

reaction, barrier, reaction energy (kJ/mol)
CCC(S)(C#CO)CN>>CCC(S)(C=C=O)CN,87 ± 3,-123 ± 3
CCC(S)(C#CO)CN>>C=C.NCC(S)=C=CO,247 ± 3,74 ± 3
CCC(S)(C#CO)CN>>CCC1(CN)S/C1=C/O,258 ± 9,-82 ± 3
CCC(S)(C#CO)CN>>CC/C(C#CO)=C\N.S,267 ± 9,55 ± 3
CC(=O)C(C)(C)C(Br)CO>>CC1(C)[C@H](Br)CO[C@@]1(C)O,152 ± 3,-21 ± 3
CC(=O)C(C)(C)C(Br)CO>>CC1(C)[C@H](Br)CO[C@]1(C)O,166 ± 3,-11 ± 3
CC(=O)C(C)(C)C(Br)CO>>CC(C)=C(C)O.O/C=C/Br,290 ± 3,157 ± 3
CC(=O)C(C)(C)C(Br)CO>>C.CC1(C)C(=O)OCC1Br,302 ± 3,-23 ± 3
CC(=O)C(C)(C)C(Br)CO>>C=C(Br)C(C)(C)C(C)=O.O,309 ± 3,63 ± 3
CC(=O)C(C)(C)C(Br)CO>>C=C=O.CC(C)C(Br)CO,400 ± 3,117 ± 3
CC(=O)C(C)(C)C(Br)CO>>C=O.CC(=O)C(C)(C)CBr,415 ± 3,89 ± 3